Computed reactions, easiest found (gas phase, electronic energies; products apart; ±0.6 kcal/mol)

Reactant: C/C=C(/C)C(Cl)N=C=O
Product: C=C/C(C)=C\N=C=O.Cl
Reaction energy: 11.1 kcal/mol
Barrier: 44.0 kcal/mol

Reactant: C/C=C(/C)C(Cl)N=C=O
Product: C/C(=C/Cl)C(C)OC#N
Reaction energy: 22.6 kcal/mol
Barrier: 47.1 kcal/mol

Reactant: C/C=C(/C)C(Cl)N=C=O
Product: C=C/C(C)=C/Cl.N=C=O
Reaction energy: 13.2 kcal/mol
Barrier: 57.1 kcal/mol

Reactant: C/C=C(/C)C(Cl)N=C=O
Product: C[C@H]1C(=O)N=C(Cl)[C@@H]1C
Reaction energy: -12.3 kcal/mol
Barrier: 61.8 kcal/mol

Reactant: C/C=C(/C)C(Cl)N=C=O
Product: C[C@H]1C(=O)N=C(Cl)[C@H]1C
Reaction energy: -11.5 kcal/mol
Barrier: 62.7 kcal/mol

Reactant: C/C=C(/C)C(Cl)N=C=O
Product: C=C/C(C)=C\Cl.N=C=O
Reaction energy: 13.5 kcal/mol
Barrier: 66.9 kcal/mol

Reactant: C/C=C(/C)C(Cl)N=C=O
Product: C/C=C(/C)C(=O)/N=C/Cl
Reaction energy: 10.6 kcal/mol
Barrier: 70.1 kcal/mol

Reactant: C/C=C(/C)C(Cl)N=C=O
Product: C=C=CC.O=C/N=C\Cl
Reaction energy: 53.3 kcal/mol
Barrier: 83.4 kcal/mol

Reactant: C/C=C(/C)C(Cl)N=C=O
Product: C/C=C1/CC(=O)NC1Cl
Reaction energy: -15.3 kcal/mol
Barrier: 88.9 kcal/mol

Reactant: C/C=C(/C)C(Cl)N=C=O
Product: C/C=C(C)\C(Cl)=N\[C]O
Reaction energy: 49.2 kcal/mol
Barrier: 90.9 kcal/mol

Reactant: C/C=C(/C)C(Cl)N=C=O
Product: C=C1[C@H](C)C(O)=N[C@@H]1Cl
Reaction energy: -1.7 kcal/mol
Barrier: 91.4 kcal/mol